Computed reactions, easiest found (electronic energies, gas phase; reactants and products apart; ±0.7 kcal/mol)

From CC(=O)NCC(=O)O.CN
→ CNC(O)(O)CNC(C)=O: reaction energy -2.5 kcal/mol; activation energy 30.6 kcal/mol  (addition)
→ CNC(C)(O)NCC(=O)O: reaction energy 2.9 kcal/mol; activation energy 42.6 kcal/mol  (addition)
→ CNC.O=C(O)CN[C]O: reaction energy 57.2 kcal/mol; activation energy 102.2 kcal/mol